[R]C(C=C)OC=C (loss of acetaldehyde): calculated barriers for 29 substituents R (gas phase, electronic energies; products apart; closed-shell steps only; lowest routes found)

R = fluoro: C=COC(F)C=C → C=C=CF.CC=O

| R | barrier (kcal/mol) | reaction energy (kcal/mol) |
|---|---|---|
| amino | 49.3 ± 0.5 | 20.5 ± 0.5 |
| 2-thienyl | 50.0 ± 0.8 | 12.6 ± 0.8 |
| silyl | 51.0 ± 0.5 | 9.1 ± 0.5 |
| dimethylphosphino | 51.1 ± 0.7 | 12.7 ± 0.6 |
| trimethylsilyl | 51.3 ± 0.7 | 9.9 ± 0.7 |
| 4-(trifluoromethyl)phenyl | 53.3 ± 1.1 | 13.3 ± 1.1 |
| mercapto | 54.0 ± 0.5 | 16.4 ± 0.5 |
| methoxy | 54.7 ± 0.4 | 20.6 ± 0.3 |
| carboxy | 55.2 ± 0.4 | 12.6 ± 0.4 |
| chloromethyl | 55.6 ± 0.6 | 16.0 ± 0.6 |
| formyl | 55.7 ± 0.4 | 12.2 ± 0.3 |
| cyclobutyl | 56.4 ± 0.4 | 16.6 ± 0.4 |
| fluoromethyl | 56.4 ± 0.6 | 15.6 ± 0.6 |
| acetyl | 56.7 ± 0.4 | 14.0 ± 0.4 |
| isopropyl | 57.2 ± 0.4 | 17.1 ± 0.4 |
| hydroxymethyl | 57.5 ± 0.3 | 18.8 ± 0.3 |
| ethyl | 57.5 ± 0.3 | 17.4 ± 0.3 |
| methyl | 57.5 ± 0.3 | 17.5 ± 0.3 |
| 2-oxopropyl | 57.9 ± 0.4 | 17.9 ± 0.4 |
| propargyl | 58.3 ± 0.4 | 18.4 ± 0.4 |
| methoxymethyl | 58.8 ± 0.4 | 16.7 ± 0.4 |
| trifluoromethyl | 59.2 ± 0.7 | 15.9 ± 0.7 |
| cyanomethyl | 59.2 ± 0.6 | 18.2 ± 0.6 |
| H | 59.7 ± 0.3 | 16.2 ± 0.3 |
| chloro | 61.2 ± 0.5 | 20.3 ± 0.5 |
| bromo | 61.7 ± 0.5 | 20.1 ± 0.5 |
| acetoxy | 62.0 ± 0.4 | 23.9 ± 0.4 |
| trifluoromethoxy | 62.2 ± 0.8 | 23.8 ± 0.8 |
| fluoro | 66.1 ± 0.5 | 27.4 ± 0.5 |